Computed reactions, easiest found (electronic energies, gas phase; products apart; from a machine-learned potential, ±0.6 kcal/mol)

{"reactant": "C/N=N\\C(Br)=N\\OC", "reactions_kcal_mol": [{"product": "C=N/N=C(/Br)NOC", "barrier": 33.1, "reaction_energy": -8.7, "type": "[1,5] hydrogen shift"}, {"product": "CON1C(Br)=NN1C", "barrier": 38.3, "reaction_energy": 18.9, "type": "ring closure (ring of 4)"}, {"product": "Br.C=NN=C=NOC", "barrier": 50.3, "reaction_energy": 17.9, "type": "loss of hydrogen bromide"}]}